Computed reactions, easiest found (gas phase, no zero-point energy; relative to separate molecules; products apart, ions in contact)

# NO.OCC[SiH2]Cl
1. OCC[SiH2][NH2+]O.[Cl-]; barrier 18 ± 1 kcal/mol; ΔE +8 ± 1 kcal/mol
2. NO[SiH](Cl)CCO.[H][H]; barrier 33 ± 1 kcal/mol; ΔE -20 ± 1 kcal/mol
3. CCO.NO[SiH2]Cl; barrier 41 ± 1 kcal/mol; ΔE -23 ± 1 kcal/mol
4. OCC[SiH](Cl)NO.[H][H]; barrier 50 ± 1 kcal/mol; ΔE -7 ± 1 kcal/mol

* * *

# CS[SiH2]Cl.NO
1. CS[SiH](Cl)ON.[H][H]; barrier 26 ± 1 kcal/mol; ΔE -19 ± 1 kcal/mol
2. CS[SiH](Cl)NO.[H][H]; barrier 40 ± 1 kcal/mol; ΔE -7 ± 1 kcal/mol
3. CS[SiH2]O.NCl; barrier 42 ± 1 kcal/mol; ΔE -13 ± 1 kcal/mol

* * *

# C[SiH2]Cl.NO
1. C[SiH2]O.NCl; barrier 40 ± 1 kcal/mol; ΔE -11 ± 1 kcal/mol
2. C[SiH](Cl)NO.[H][H]; barrier 50 ± 1 kcal/mol; ΔE -7 ± 1 kcal/mol

* * *

# CP(C)[SiH2]Cl.NO
1. CP(C)(=N)[SiH2]Cl.O; barrier 31 ± 1 kcal/mol; ΔE -36 ± 1 kcal/mol
2. CP(C)[SiH](Cl)ON.[H][H]; barrier 39 ± 1 kcal/mol; ΔE -18 ± 1 kcal/mol
3. CP(C)[SiH](Cl)NO.[H][H]; barrier 40 ± 1 kcal/mol; ΔE -6 ± 1 kcal/mol
4. CPC.ON[SiH2]Cl; barrier 47 ± 1 kcal/mol; ΔE -4 ± 1 kcal/mol
5. CP(C)N.O[SiH2]Cl; barrier 52 ± 2 kcal/mol; ΔE -75 ± 1 kcal/mol

* * *

# CC(=O)C[SiH2]Cl.NO
1. CC(=O)C[SiH](Cl)ON.[H][H]; barrier 33 ± 1 kcal/mol; ΔE -23 ± 1 kcal/mol

* * *

# FC(F)(F)c1ccc([SiH2]Cl)cc1.NO
1. NO[SiH](Cl)c1ccc(C(F)(F)F)cc1.[H][H]; barrier 24 ± 1 kcal/mol; ΔE -20 ± 1 kcal/mol
2. ON[C@H]1C=C(C(F)(F)F)C=C[C@@H]1[SiH2]Cl; barrier 62 ± 1 kcal/mol; ΔE +12 ± 1 kcal/mol